Isomers by computed energy, kcal/mol (electronic energies, gas phase; best shapes found; from a machine-learned potential, ±0.5 kcal/mol)

isomer,energy
CNC(C)C=N,0.0
C=CC(N)CN,0.4
C[C@@H]1NC[C@@H]1N,6.9
C=CNC[CH-][NH3+],62.4
C[C@@H]1N[CH-][C@@H]1[NH3+],84.7

isomer,energy
BN1CCSC1=C,0.0
B/N=C(/C)SC=C,13.8
BNC(=C)SC=C,15.7
[BH2-]=NC(=C)/[S+]=C\C,65.7

isomer,energy
CC(=O)COC(=O)OCC(C)=O,0.0
CC(=O)COC(=O)O/C=C(/C)O,9.6
C=C(O)COC(=O)OCC(C)=O,12.3
CC(=O)COC1(O)OC=C(C)O1,22.2
C=C1COC(O)(OCC(C)=O)O1,22.5

isomer,energy
C#CCCC(C)(C)CC,0.0
C=C=CCCC(C)CC,0.3
C#CC[C@@H](C)[C@@H](C)CC,0.5

isomer,energy
C=[NH+]/C([O-])=N/N=C=O,0.0
O=C=N/N=C1/NCO1,2.6
O=C1N=NC12NCO2,30.9

isomer,energy
Cl[C@@H]1CN=C2CCOC[C@@H]21,0.0
C[C@@H]1OC[C@H]2C1=NC[C@H]2Cl,5.8
C[C@H]1OC[C@H]2C1=NC[C@H]2Cl,5.8
C=CC1=NC[C@@H](Cl)[C@H]1CO,11.0